Partners for N#CCS(=O)(=O)Cl: lowest computed barriers found (gas phase, electronic energies; reactants and products apart; closed-shell steps only; machine-learned potential, ±3 kJ/mol)

| partner | products | barrier (kJ/mol) | reaction energy (kJ/mol) |
|---|---|---|---|
| dimethylamine | CN(C)S(=O)(=O)CC#N.Cl | 66 | -62 |
| hydrazine | Cl.N#CCS(=O)(=O)NN | 101 | -50 |
| cyclopentadiene | N#CC=S(=O)(Cl)OC1C=CCC1 | 148 | +93 |
| furan | O=S(=O)(Cl)C=C=NC1C=COC1 | 153 | +66 |
| trimethylphosphine | CP(C)CS(=O)(O)(Cl)CC#N | 328 | +120 |